Loss of acetaldehyde, calculated reaction energy and barrier (electronic energies, gas phase; products apart; closed-shell steps only; from a machine-learned potential)

(reaction energy, barrier; kJ/mol)
- C=C(S)N(CN)OCC → C/C(S)=N\CN.CC=O: -126 ± 3, 161 ± 3
- C=COCC(C=O)/C=C\C → C=C(C=O)/C=C\C.CC=O: 5 ± 2, 180 ± 2
- C=C(C(=N)F)C(C)O → C=C=C(N)F.CC=O: 193 ± 2, 265 ± 2
- CCOC(=O)/C=C/Br → CC=O.O=C=CCBr: 119 ± 2, 271 ± 2
- CPC(C)O → CC=O.CP: 60 ± 1, 325 ± 1
- CC(=O)CCOC(=O)/C=C/F → C=COC(=O)/C=C/F.CC=O: 128 ± 3, 359 ± 3